Lowest calculated barriers found (electronic energies, gas phase; closed-shell steps only)

reaction, barrier, reaction energy (kcal/mol)
CS[C@H]1C[C@@H]1CN -> CSCC/C=C/N | 67 ± 1 | -9 ± 1
CS[C@H]1C[C@@H]1CN -> CSC/C=C/CN | 68 ± 2 | -4 ± 1
CS[C@H]1C[C@@H]1CN -> [CH2-]/[S+]=C/C(C)CN | 80 ± 1 | +29 ± 1